Computed reactions, easiest found (gas phase, no zero-point energy; products apart; closed-shell steps only; machine-learned potential, ±0.6 kcal/mol)

**CCC(C)(O)CN(C)C**

| product | barrier (kcal/mol) | reaction energy (kcal/mol) | kind |
|---|---|---|---|
| CC/C(C)=C/N(C)C.O | 68.9 | +14.3 | loss of water |
| CCC(C)=O.CN(C)C | 88.2 | +10.7 |  |
| C.CCC(=O)CN(C)C | 88.4 | +8.6 | loss of methane |
| CC.CC(=O)CN(C)C | 88.6 | +11.0 | loss of ethane |
| CN(C)CC(C)(C)CO | 105.0 | +2.3 |  |
| C/C(O)=C\N(C)C.CC | 115.0 | +21.4 | loss of ethane |

**C=C1C=C(Br)NC(=N)C1C**

| product | barrier (kcal/mol) | reaction energy (kcal/mol) | kind |
|---|---|---|---|
| C=C1C=C(Br)N=C(N)C1C | 43.9 | -1.5 | [1,3] hydrogen shift |
| C/C(=C/C(=N)Br)C(C)C#N | 73.0 | +3.5 |  |
| Br.C=C1C=C=NC(=N)C1C | 74.2 | +63.6 | loss of hydrogen bromide |
| CC1=CC(Br)=NC(=N)C1C | 82.3 | -2.0 | [1,5] hydrogen shift |

**CNSCC1(O)CN1**

| product | barrier (kcal/mol) | reaction energy (kcal/mol) | kind |
|---|---|---|---|
| CNSCC(=O)CN | 40.6 | -21.5 |  |
| CNS/C=C(/O)CN | 63.8 | -11.1 |  |
| CNSCC1=NC1.O | 68.5 | +21.4 | loss of water |
| CNS/C=C1/CN1.O | 73.9 | +29.3 | loss of water |
| C=NC(O)CSNC | 78.5 | -6.1 |  |